Loss of fluoromethane: 5 computed examples (gas phase, electronic energies; products apart; closed-shell steps only; machine-learned potential)

barrier, reaction energy in kJ/mol
C=C(CC[SiH2]C)OCF>>C=C1CC[SiH](C)O1.CF  321 ± 3  -119 ± 3
CN(N)C(C)(F)OCN>>C/C(=N/N)OCN.CF  378 ± 3  72 ± 3
CC(=O)C(O)N(C)CF>>C=NC(O)C(C)=O.CF  387 ± 3  84 ± 3
COC(C)CCF>>C=C(C)OC.CF  403 ± 9  87 ± 2
CNC(F)CSC>>CF.CSCC=N  408 ± 2  91 ± 2